[1,2] shift of a group, calculated (electronic energies, gas phase; closed-shell steps only; ±0.6 kcal/mol)

reaction energy in kcal/mol
- O=C(O)C(=O)C[N+](=O)[O-] → O=NOCC(=O)C(=O)O: 1.1
- C=CC(C)(O)PC → C=CC(C)=[PH](C)O: -0.1
- C#CB(C)C(C)(N)C=C → C#C[B-](C)(C)C(=[NH2+])C=C: 2.3
- CO/N=C(\CN)C(C)(F)CCl → CON([C]CN)C(C)(F)CCl: 46.8
- C=C1CC(Cl)P/C1=C(/N)CC → C=C1CC=[PH](Cl)/C1=C(/N)CC: 12.4
- C=C(C)/C(C)=C1\CON1S → C=C(C)/C(C)=C1\CO[SH+][N-]1: -22.3
- COC(S)OC → CO[CH-][SH+]OC: 53.0
- C#C[C@](S)(Br)[C@@H](C)O → C#C[C-]([SH+]Br)C(C)O: 19.3
- O=C1CC(Cl)PO1 → O=C1CC=[PH](Cl)O1: 13.5